Calculated reaction energies (electronic energies, gas phase; relative to the pair in contact; products in contact; closed-shell steps only; ±0.02 eV)

From C=C/C=C/CC#N.[CH2-]C#N

| product | reaction energy (eV) |
|---|---|
| C=C[CH-]C(CC#N)CC#N | -0.41 |
| C=C/C=[C-]/CC#N.CC#N | 0.64 |
| CC#N.[CH-]=C/C=C/CC#N | 0.89 |

---

From C=CC.[N-]=[N+]=[N-]

| product | reaction energy (eV) |
|---|---|
| CC1C[N-]N=N1 | 0.00 |
| CC1C[N-]1.N#N | -0.03 |
| C=C[N-][N+](C)=[N-] | 1.64 |
| C=CC[N-][NH+]=[N-] | 2.33 |
| C=CN=[N+]=[N-].[CH3-] | 3.08 |

---

From C#C/C=C/C.O=[N+]=O

| product | reaction energy (eV) |
|---|---|
| CC1C=C=CO[N+]1=O | -0.25 |

---

From C=C/C=C/OC(F)(F)F.[Br-]

| product | reaction energy (eV) |
|---|---|
| C=C/C=C\Br.[O-]C(F)(F)F | 0.24 |
| C#CC=C.OC(F)(F)F.[Br-] | 0.44 |
| C=C/C=C/OC(F)(F)Br.[F-] | 2.14 |
| C=C/C=C/[O-].FC(F)(F)Br | 2.01 |
| C=C[C@@H](Br)[C@@H]([O-])C(F)(F)F | 1.28 |

---

From C=C/C=C/S.[NH4+]

| product | reaction energy (eV) |
|---|---|
| C/C=C/C=[SH+].N | 0.27 |
| C/C=C\C=[SH+].N | 0.37 |

---

From C=C/C=C\C#N.[Cl-]

| product | reaction energy (eV) |
|---|---|
| C=C/C=C/Cl.[C-]#N | 1.50 |
| C#CC=C.Cl.[C-]#N | 2.87 |